Partners for O=C(O)CC1CS1: lowest computed barriers found (gas phase, no zero-point energy; reactants and products apart; closed-shell steps only; ±3 kJ/mol)

- silane → O[C@@H](C[C@H]1CS1)O[SiH3] (barrier 162 kJ/mol, reaction energy -109 kJ/mol)
- dimethylamine → CC1CS1.CN(C)C(=O)O (barrier 277 kJ/mol, reaction energy -49 kJ/mol)
- 1-methoxybutadiene → CO[C@@H]1C=CC[C@@](O)(C[C@H]2CS2)O1 (barrier 129 kJ/mol, reaction energy -53 kJ/mol)
- phenol → O=C1C=CC=C[C@@H]1C(O)(O)C[C@@H]1CS1 (barrier 142 kJ/mol, reaction energy 70 kJ/mol)
- nitric acid → O.O=C(CC1CS1)O[N+](=O)[O-] (barrier 130 kJ/mol, reaction energy 37 kJ/mol)
- ethanol → CCOC(=O)CC1CS1.O (barrier 175 kJ/mol, reaction energy -18 kJ/mol)